Calculated barriers (gas phase, no zero-point energy; relative to separate molecules; closed-shell steps only; ±0.8 kcal/mol)

From C=C([SiH3])NO.C=C=C=C(N)O
- N[C@@]1(O)C#CCC[C@]1([SiH3])NO: barrier 23.7 kcal/mol  ([4+2] cycloaddition)
- CC(=C=C(N)O)C/C([SiH3])=N\O: barrier 26.4 kcal/mol  (addition)
- N[C@@]1(O)C#CCC[C@@]1([SiH3])NO: barrier 27.8 kcal/mol  ([4+2] cycloaddition)
- N[C@@]1(O)C#CC[C@@]([SiH3])(NO)C1: barrier 30.0 kcal/mol  ([4+2] cycloaddition)

---

From CC1([C@@H]2N[C@H]2[SiH3])CC1
- CC1(/C=N/C[SiH3])CC1: barrier 69.3 kcal/mol
- CC1(C/N=C/[SiH3])CC1: barrier 75.2 kcal/mol

---

From C=NC1(F)NCC=C(C)C1=O
- C=NC1=NCC=C(C)C1=O.F: barrier 32.9 kcal/mol  (loss of hydrogen fluoride)
- C=[NH+]C1=NCC=C(C)C1([O-])F: barrier 50.4 kcal/mol
- C=N[C@@]1(F)N2CC=C(C)[C@@]21O: barrier 77.2 kcal/mol
- C=NC1(F)NC=CC(C)=C1O: barrier 77.2 kcal/mol  ([1,5] hydrogen shift)
- C=N/C(F)=N/CCC(C)=C=O: barrier 86.8 kcal/mol